Computed reactions, easiest found (electronic energies, gas phase; reactants and products apart; closed-shell steps only; from a machine-learned potential)

From N#C/C(=C\O)CC1=CC1

| product | barrier (kcal/mol) | reaction energy (kcal/mol) |
|---|---|---|
| N=C=C(C=O)CC1=CC1 | 43.6 ± 0.6 | 16.5 ± 0.6 |
| C=C/C=C\C(C#N)=C\O | 60.1 ± 0.6 | -36.0 ± 0.6 |

From C=C=C/C(F)=C(\S)CN

| product | barrier (kcal/mol) | reaction energy (kcal/mol) |
|---|---|---|
| C=C/C=C(/F)C(=S)CN | 22.6 ± 0.6 | -11.8 ± 0.6 |
| C=c1cc(F)c(=C)s1.N | 33.9 ± 0.7 | -23.1 ± 0.6 |
| C=C1CC1(F)C(=S)CN | 54.4 ± 2.1 | 8.8 ± 0.6 |

From C=C1OC=C(PCS)N1N

| product | barrier (kcal/mol) | reaction energy (kcal/mol) |
|---|---|---|
| Cc1occ(PCS)[n+]1[NH-] | 36.5 ± 0.7 | 6.3 ± 0.7 |
| C=C1OC=C([PH2]2CS2)N1N | 42.1 ± 0.7 | 29.1 ± 0.7 |
| C=PC1=COC(=C)N1N.S | 58.4 ± 0.7 | 20.8 ± 0.7 |
| C=C1OC/C(=P/CS)N1N | 60.3 ± 0.7 | 0.1 ± 0.7 |
| C/C(=N\N)OC=C=PCS | 75.1 ± 2.1 | 17.2 ± 0.7 |
| C=C(N)/N=C(\C=O)PCS | 77.3 ± 0.7 | -16.3 ± 0.7 |

From BCC(N)(NO)[SiH2]C

| product | barrier (kcal/mol) | reaction energy (kcal/mol) |
|---|---|---|
| BCC(=N)N.C[SiH2]O | 37.4 ± 0.6 | -63.6 ± 0.6 |
| B/C=C(\NO)[SiH2]C.N | 44.0 ± 0.6 | 4.5 ± 0.6 |
| BCC([NH3+])(NO)[SiH-]C | 57.1 ± 0.6 | 46.0 ± 0.6 |
| C[SiH2]C(N)(O)[NH+]1[BH2-]C1 | 57.9 ± 0.6 | -42.5 ± 0.6 |

From CSC/C=C(\C)C(O)Br

| product | barrier (kcal/mol) | reaction energy (kcal/mol) |
|---|---|---|
| Br.CSC/C=C(\C)C=O | 24.8 ± 0.7 | 9.5 ± 0.6 |
| Br.CS/C=C/C(C)=C\O | 42.7 ± 0.7 | 16.5 ± 0.6 |
| C=C[C@@H](C)[C@H](O)Br.C=S | 45.2 ± 0.6 | 27.1 ± 0.6 |
| C=C[C@@H](C)[C@@H](O)Br.C=S | 46.2 ± 0.6 | 28.6 ± 0.6 |

From C[C@@H]1C2=C(S)OC[C@@H]1OC2

| product | barrier (kcal/mol) | reaction energy (kcal/mol) |
|---|---|---|
| C[C@H]1[C@@H]2COC(=S)[C@H]1CO2 | 24.3 ± 0.7 | -40.0 ± 0.7 |
| C=COC/C(=C\C)C(=O)S | 29.6 ± 0.7 | -22.4 ± 0.7 |
| C[C@@H]1C(=C=S)CO[C@H]1CO | 35.7 ± 0.7 | -18.5 ± 0.7 |
| C=C1C(=S)OC[C@H](O)[C@@H]1C | 38.1 ± 0.7 | -32.1 ± 0.7 |
| CC1C=COC(S)=C1CO | 65.6 ± 0.8 | -25.9 ± 0.7 |

From CCCC#CBr.O/C(F)=C/OP

| product | barrier (kcal/mol) | reaction energy (kcal/mol) |
|---|---|---|
| CCC/C(=C\Br)C(OP)C(=O)F | 16.6 ± 0.8 | -69.1 ± 0.8 |
| CCC/C=C(\Br)C(OP)C(=O)F | 17.8 ± 0.8 | -67.0 ± 0.8 |

From O=CN1CCSC1

| product | barrier (kcal/mol) | reaction energy (kcal/mol) |
|---|---|---|
| C=NCCSC=O | 58.0 ± 0.5 | 20.4 ± 0.5 |
| C1=NCCS1.C=O | 78.1 ± 0.5 | 31.0 ± 0.5 |
| O[C@@H]1[C@H]2CSCN12 | 84.9 ± 0.5 | 27.8 ± 0.5 |
| C=CSC/N=C/O | 90.7 ± 0.5 | 24.5 ± 0.5 |
| C=CSCNC=O | 98.1 ± 0.5 | 11.7 ± 0.5 |